Substitution at carbon, calculated (gas phase, no zero-point energy; relative to the pair in contact; products in contact; closed-shell steps only)

(barrier, reaction energy; kJ/mol)
- COCC1CO1.[Br-] → CBr.[O-]CC1CO1: 345 ± 2, 189 ± 2
- COC(=O)C1CO1.[Cl-] → CCl.O=C([O-])C1CO1: 264 ± 2, 32 ± 2
- C=[O+]C.CN(C)C1CO1 → C=O.C[N+](C)(C)C1CO1: 34 ± 3, -162 ± 3
- BrC1CO1.CC(=O)[O-] → CC(=O)OC1CO1.[Br-]: 74 ± 4, -80 ± 3
- C=[O+]C.COC(=O)C1CO1 → C=O.C[O+](C)C(=O)C1CO1: 152 ± 2, 104 ± 2
- FC(F)(F)OC1CO1.O=N[O-] → O=NOC1CO1.[O-]C(F)(F)F: 117 ± 4, -13 ± 3
- C[S-].FCC1CO1 → CSCC1CO1.[F-]: 96 ± 2, -31 ± 2
- BrC1CO1.[C-]#N → [Br-].[C-]#[N+]C1CO1: 89 ± 3, -80 ± 2
- CC(=O)[O-].FC1CO1 → CC(=O)OC1CO1.[F-]: 179 ± 2, 73 ± 2
- C=C[O-].O=[N+]([O-])C1CO1 → O=CCC1CO1.O=N[O-]: 139 ± 3, -108 ± 3
- CC(C)(C)C1CO1.O=[N+]=O → C[C+](C)C1CO1.C[N+](=O)[O-]: 211 ± 3, -92 ± 3
- COCC1CO1.[Br-] → BrCC1CO1.C[O-]: 346 ± 2, 205 ± 2